Computed reactions and their energies (gas phase, electronic energies; products apart; closed-shell steps only)

CC/C(C(=S)C(Cl)=[CH2:1])=[N:2]\C → CCC1=[N+:2](C)[CH2:1]C(Cl)=C1[S-] (ring closure (ring of 5)): formed C1–N2; ΔE = -47 ± 3 kJ/mol

C=C(Cl)C(/C(CC)=N/[CH3:2])=[S:1] → C=C(Cl)/C(=C(/CC)N=[CH2:2])[SH:1] ([1,5] hydrogen shift): broken C2–H3; formed S1–H3; ΔE = 8 ± 3 kJ/mol

C=C(Cl)C(=[S:1])/[C:2](=N/C)[CH2:3][CH3:4] → C=C(Cl)C([SH:1])=[C:2]=NC.[CH2:3]=[CH2:4] (loss of ethylene): broken C2–C3, C4–H5; formed S1–H5; ΔE = 136 ± 3 kJ/mol

CC/C(=N\C)C(=S)[C:2](=[CH2:1])[Cl:3] → CC/C(=N\C)C(=S)[C:2]#[CH:1].[ClH:3] (loss of hydrogen chloride): broken C1–H4, C2–Cl3; formed Cl3–H4; ΔE = 124 ± 3 kJ/mol

C=C(Cl)C(=S)/C(=N/[CH3:3])[CH2:1][CH3:2] → C=C(Cl)C(=S)C(N=[CH2:3])=[CH2:1].[CH4:2] (loss of methane): broken C1–C2, C3–H4; formed C2–H4; ΔE = 89 ± 3 kJ/mol

C[C@@]1([C@@:1]2([NH2:2])C[O:3]2)CCN1 → CC1([C:1](C[OH:3])=[NH:2])CCN1 (rearrangement): broken C1–O3, N2–H4; formed O3–H4; ΔE = -61 ± 3 kJ/mol

C[C@@]1([C@@:1]2(N)[CH2:2][O:3]2)CCN1 → C[C@@]1([C@H:1](N)[CH:2]=[O:3])CCN1 (rearrangement): broken C1–O3, C2–H4; formed C1–H4; ΔE = -56 ± 3 kJ/mol

C=C(O)/C=[N:1]/[CH2:2][OH:3] → C=C(O)C=[NH:1].[CH2:2]=[O:3] (loss of formaldehyde): broken N1–C2, O3–H4; formed N1–H4; ΔE = 73 ± 2 kJ/mol

OC(/C=N/[CH2:2][OH:3])=[CH2:1] → O/C(=C\N=[CH2:2])[CH2:1][OH:3] ([1,5] shift of a group): broken C2–O3; formed C1–O3; ΔE = 26 ± 2 kJ/mol

C[C@H:1](CN)[C@:2](C)(CCN)[OH:3] → C[C:2](CCN)=[O:3].C[CH2:1]CN (fragmentation): broken C1–C2, O3–H4; formed C1–H4; ΔE = 42 ± 3 kJ/mol

C[C@H](CN)[C@@:1](C)([OH:2])[CH2:3]CN → CC(CN)[C:1](C)=[O:2].NC[CH3:3] (fragmentation): broken C1–C3, O2–H4; formed C3–H4; ΔE = 41 ± 3 kJ/mol

C[C@](O)(CCN)[C@H:1](C)[CH2:2][NH2:3] → CC(O)(CCN)[CH2:1]C.[CH2:2]=[NH:3] (fragmentation): broken C1–C2, N3–H4; formed C1–H4; ΔE = 85 ± 3 kJ/mol

C[C@H:1](CN)[C@@:2](O)(CCN)[CH3:3] → C[CH2:1]CN.NCC[C:2](O)=[CH2:3] (fragmentation): broken C1–C2, C3–H4; formed C1–H4; ΔE = 94 ± 3 kJ/mol

C[C:1]1(CSC(=O)N=[S:2])C=[CH:3]1 → C\[C:1]1=C/[CH:3]=[S+:2]\N=C(/[O-])SC1 ([1,6] shift of a group): broken C1–C3; formed S2–C3; ΔE = -151 ± 9 kJ/mol

CC1(CS[C:1](N=[S:3])=[O:2])C=C1 → CC1(CS[C:1]23N=[S:3]2[O:2]3)C=C1 (rearrangement): formed C1–S3, O2–S3; ΔE = 35 ± 9 kJ/mol

C[C:1]1(CSC(=O)[N:2]=S)C=[CH:3]1 → C[C:1]12C=[CH:3][N+:2]1([S-])C(=O)SC2 (rearrangement): broken C1–C3; formed C1–N2, N2–C3; ΔE = -137 ± 9 kJ/mol

C[C:1]1([CH2:2][S:3]C(=O)N=S)C=[CH:4]1 → C[C:1](/C=[CH:4]\[S:3]C(=O)N=S)=[CH2:2] (rearrangement): broken C1–C4, C2–S3; formed S3–C4; ΔE = -137 ± 9 kJ/mol

C[C@@H:3](N=[O:4])[C@H:2](/C=C/CO)[CH3:1] → C/[CH:3]=N\[OH:4].OC/C=C/[CH:2]=[CH2:1] (fragmentation): broken C1–H5, C2–C3; formed O4–H5; ΔE = 23 ± 3 kJ/mol

C[C@H]([C@@H](C)[N:3]=[O:4])/[CH:1]=C/[CH2:2]O → C[C@@H]1[C@@H](C)[NH:3][O:4][C@@H:1]1/C=[CH:2]\O (rearrangement): broken C2–H5; formed C1–O4, N3–H5; ΔE = -84 ± 3 kJ/mol

C[C@@H](/C=C/CO)[C@@H:1](C)N=[O:2] → CC(/C=C/CO)/[C:1](C)=N/[OH:2] ([1,3] hydrogen shift): broken C1–H3; formed O2–H3; ΔE = -77 ± 3 kJ/mol

C[C@H]([C@@H](C)N=O)/[CH:1]=[CH:2]/C[OH:3] → C[C@H]([C@@H](C)N=O)[CH2:1][C@H:2]1C[O:3]1 (rearrangement): broken O3–H4; formed C1–H4, C2–O3; ΔE = 44 ± 3 kJ/mol